Lowest calculated barriers found (gas phase, electronic energies; reactants and products apart; closed-shell steps only; machine-learned potential)

CCC1=C(O)SCC1O
1. CCc1ccsc1O.O; ΔE = -1 ± 1 kcal/mol, barrier 56 ± 1 kcal/mol  (loss of water)
2. CCC(=C=O)C(O)CS; ΔE = 13 ± 1 kcal/mol, barrier 59 ± 1 kcal/mol
3. C.C=C1C(=O)SCC1O; ΔE = 4 ± 1 kcal/mol, barrier 65 ± 1 kcal/mol  (loss of methane)
4. CC/C(C(O)=S)=C(/C)O; ΔE = -4 ± 1 kcal/mol, barrier 67 ± 1 kcal/mol
5. C=C(O)C(CC)C(O)=S; ΔE = 2 ± 1 kcal/mol, barrier 72 ± 1 kcal/mol

N#CSC1=CC1.S=C/C=C/Cl
1. N#CS[C@@]12C[C@@H]1[C@H](Cl)C=CS2; ΔE = -67 ± 1 kcal/mol, barrier 4 ± 1 kcal/mol  ([4+2] cycloaddition)
2. ClC1C=CSN=C1SC1=CC1; ΔE = -26 ± 1 kcal/mol, barrier 24 ± 1 kcal/mol  ([4+2] cycloaddition)

CO/N=C/C1CNCO1
1. CON/C=C\CNC=O; ΔE = -6 ± 1 kcal/mol, barrier 55 ± 1 kcal/mol
2. C=NCC(O)/C=N/OC; ΔE = 7 ± 1 kcal/mol, barrier 59 ± 1 kcal/mol
3. C.[O-][N+]#CC1CNCO1; ΔE = 19 ± 1 kcal/mol, barrier 67 ± 2 kcal/mol  (loss of methane)
4. CON=C=CCNCO; ΔE = 24 ± 1 kcal/mol, barrier 75 ± 1 kcal/mol

CP1SC1C#N.[SiH3]C/C=C\S
1. CP1S[C@@H]1/C=N/[C@H](C=S)C[SiH3]; ΔE = -3 ± 1 kcal/mol, barrier 36 ± 1 kcal/mol  (addition)
2. CP1S[C@@H]1C(=N)[C@@H](S)/C=C/[SiH3]; ΔE = -9 ± 1 kcal/mol, barrier 37 ± 1 kcal/mol  (addition)
3. CP1SC1=C=NC(C[SiH3])CS; ΔE = 11 ± 1 kcal/mol, barrier 45 ± 1 kcal/mol  (addition)

C/C(=C/Br)ON
1. Br.CC1=CNO1; ΔE = 24 ± 1 kcal/mol, barrier 64 ± 1 kcal/mol  (loss of hydrogen bromide)
2. C=C(CBr)ON; ΔE = -2 ± 1 kcal/mol, barrier 72 ± 1 kcal/mol  ([1,3] hydrogen shift)
3. CC1(CBr)NO1; ΔE = -4 ± 1 kcal/mol, barrier 76 ± 1 kcal/mol
4. C=C=CBr.NO; ΔE = 33 ± 1 kcal/mol, barrier 79 ± 1 kcal/mol

CC1C(=O)CCC1(C)C
1. C=C(C)CC/C(O)=C\C; ΔE = 30 ± 1 kcal/mol, barrier 73 ± 1 kcal/mol
2. CC1=C(O)CCC1(C)C; ΔE = 10 ± 1 kcal/mol, barrier 77 ± 1 kcal/mol  ([1,3] hydrogen shift)
3. C=CC(C)(C)CCC=O; ΔE = 26 ± 1 kcal/mol, barrier 83 ± 1 kcal/mol
4. CCC(C)(C)C(C)=C=O; ΔE = 24 ± 1 kcal/mol, barrier 84 ± 1 kcal/mol
5. CCC(C)(C)CC=C=O; ΔE = 24 ± 1 kcal/mol, barrier 87 ± 1 kcal/mol
6. C=CC(C)(C)C(C)C=O; ΔE = 27 ± 1 kcal/mol, barrier 92 ± 1 kcal/mol
7. C[C@@H]1[C@]2(C)CC[C@@]1(O)C2; ΔE = 22 ± 1 kcal/mol, barrier 93 ± 1 kcal/mol
8. CCC(=O)C(C)=C(C)C; ΔE = 18 ± 1 kcal/mol, barrier 109 ± 1 kcal/mol

CC(C)SCC(C)(C)C
1. CCC(C)(C)SC(C)C; ΔE = 1 ± 1 kcal/mol, barrier 94 ± 1 kcal/mol
2. CCCSCC(C)(C)C; ΔE = 2 ± 1 kcal/mol, barrier 96 ± 1 kcal/mol

COC(C)CN=C=C(F)Br
1. C=C(C)OC.N#CC(F)Br; ΔE = -15 ± 1 kcal/mol, barrier 39 ± 1 kcal/mol
2. C=COC.C=N/C=C(/F)Br; ΔE = 8 ± 1 kcal/mol, barrier 53 ± 1 kcal/mol
3. C[C@@H]1CN=C([C@@](C)(F)Br)O1; ΔE = -58 ± 1 kcal/mol, barrier 63 ± 1 kcal/mol
4. C=CCN=C=C(F)Br.CO; ΔE = 21 ± 1 kcal/mol, barrier 73 ± 1 kcal/mol  (loss of methanol)